Computed activation energies (gas phase, electronic energies; closed-shell steps only)

CC(=O)O[C@H]1[CH2:1][C@@H:2]1/C=C\C#[CH:3] → CC(=O)OC1[CH2:1][CH:3]=C=CC=[CH:2]1 ([1,5] shift of a group): broken C1–C2; formed C1–C3; Ea = 218 ± 9 kJ/mol

C#C/[CH:4]=C\[C@H:3]1[CH2:1][C@@H:2]1OC(C)=O → C#C[CH2:4]/C=[CH:3]\[C:2](OC(C)=O)=[CH2:1] (rearrangement): broken C1–C3, C2–H5; formed C4–H5; Ea = 243 ± 2 kJ/mol

C#C/C=C\[C@H:2]1C[C@@H:1]1[O:3]C(C)=[O:4] → C#C/C=C\[C:2]1=[CH:1]C1.CC(=[O:3])[OH:4] (loss of acetic acid): broken C1–O3, C2–H5; formed O4–H5; Ea = 251 ± 2 kJ/mol

C#C/C=C\[C@H:3]1[CH2:1][C@@H:2]1OC(C)=O → C#C/C=C\[CH:3]=[CH:1]\[CH2:2]OC(C)=O (rearrangement): broken C1–H4, C2–C3; formed C2–H4; Ea = 268 ± 9 kJ/mol

CC(=O)O[C@H:2]1[CH2:1][C@@H:3]1/C=C\C#[CH:4] → CC(=O)O/[CH:2]=[CH:1]/[CH:3]=C\C=C=[CH2:4] (rearrangement): broken C1–H5, C2–C3; formed C4–H5; Ea = 335 ± 9 kJ/mol

---

FC(F)/[CH:3]=C/[C@H:2]1C[C@H:1]1[SH:4] → FC(F)[CH2:3]/C=[CH:2]\C[CH:1]=[S:4] (rearrangement): broken C1–C2, S4–H5; formed C3–H5; Ea = 100 ± 3 kJ/mol

FC(F)/C=C/[C@H]1[CH2:1][C@H:2]1[SH:3] → FC(F)/C=C/C([CH3:1])[CH:2]=[S:3] (rearrangement): broken C1–C2, S3–H4; formed C1–H4; Ea = 252 ± 3 kJ/mol

F[CH:2](/[CH:1]=C/[C@H]1C[C@H]1S)[F:3] → F[CH:2]=[C:1]=C[C@H]1C[C@H]1S.[FH:3] (loss of hydrogen fluoride): broken C1–H4, C2–F3; formed F3–H4; Ea = 338 ± 3 kJ/mol

F[CH:2](/C=C/[C@H:1]1C[C@H]1S)[F:3] → F/[CH:2]=C/C=[C:1]1\CC1S.[FH:3] (loss of hydrogen fluoride): broken C1–H4, C2–F3; formed F3–H4; Ea = 355 ± 3 kJ/mol

---

FC(F)[C@@H:1]1C[C@@H:2]1/C=C\[NH2:3] → FC(F)[CH2:1]C/[CH:2]=C/C=[NH:3] (rearrangement): broken C1–C2, N3–H4; formed C1–H4; Ea = 208 ± 3 kJ/mol

FC(F)[C@H]1[CH2:1][C@H:2]1/C=C\[NH2:3] → FC(F)C([CH3:1])/[CH:2]=C/C=[NH:3] (rearrangement): broken C1–C2, N3–H4; formed C1–H4; Ea = 214 ± 3 kJ/mol

N/[CH:3]=C\[C@@H:2]1C[C@@H:1]1[CH:4](F)F → N[CH2:3]/C=[CH:2]/C[CH:1]=[C:4](F)F (rearrangement): broken C1–C2, C4–H5; formed C3–H5; Ea = 266 ± 3 kJ/mol

FC(F)[C@H]1C[C@H]1/[CH:1]=C\[NH2:2] → FC(F)[C@H]1C[C@H]1[CH2:1]C=[NH:2] ([1,3] hydrogen shift): broken N2–H3; formed C1–H3; Ea = 307 ± 3 kJ/mol

N/C=C\[C@@H]1C[C@@H:1]1[CH:2](F)[F:3] → N/C=C\C1C/[C:1]1=[CH:2]\F.[FH:3] (loss of hydrogen fluoride): broken C1–H4, C2–F3; formed F3–H4; Ea = 319 ± 3 kJ/mol

---

OC[CH2:4][C@@H:1]1C[C@@H:2]1/C=[CH:3]\F → OC/[CH:4]=[CH:1]\C/[CH:2]=C/[CH2:3]F (rearrangement): broken C1–C2, C4–H5; formed C3–H5; Ea = 216 ± 3 kJ/mol

F/[CH:2]=[CH:1]\[C@H]1C[C@H]1CC[OH:3] → F[C@H:2]1[CH2:1][C@H]2C[C@H]2CC[O:3]1 (rearrangement): broken O3–H4; formed C1–H4, C2–O3; Ea = 262 ± 3 kJ/mol

O[CH2:3]C[C@@H]1C[C@@H]1/[CH:1]=[CH:2]\F → O[C@H:3]1C[C@@H]2C[C@@H]2[C@@H:1]1[CH2:2]F (rearrangement): broken C3–H4; formed C1–C3, C2–H4; Ea = 414 ± 3 kJ/mol

---

C#C[CH2:4][C@H:1]1C[C@H:2]1/C=[CH:3]\CC#N → C#C/[CH:4]=[CH:1]/C/[CH:2]=C\[CH2:3]CC#N (rearrangement): broken C1–C2, C4–H5; formed C3–H5; Ea = 163 ± 3 kJ/mol

N#CC/[CH:2]=[CH:1]\[C@@H]1C[C@@H]1[CH2:3]C#[CH:4] → N#CC[C@@H:2]1[CH2:1][C@@H]2C[C@@H]2[CH:3]=C=[CH:4]1 (rearrangement): broken C3–H5; formed C1–H5, C2–C4; Ea = 460 ± 4 kJ/mol

---

CC/C=C\[C@H:3]1[CH2:1][C@H:2]1C(C)(C)C → CC/C=C\[CH2:3][C:2](C(C)(C)C)=[CH2:1] (rearrangement): broken C1–C3, C2–H4; formed C3–H4; Ea = 278 ± 9 kJ/mol

---

COC(=O)[C@@H:2]1[CH2:1][C@@H:3]1C=[CH2:4] → COC(=O)/[CH:2]=[CH:1]\[CH:3]=C/[CH3:4] (rearrangement): broken C1–H5, C2–C3; formed C4–H5; Ea = 250 ± 8 kJ/mol

---

CC(=O)[C@H:2]1[CH2:1][C@@H:3]1/C=[CH:4]/C1CC1 → CC(=O)[C:2](=[CH2:1])/[CH:3]=C\[CH2:4]C1CC1 (rearrangement): broken C1–C3, C2–H5; formed C4–H5; Ea = 270 ± 2 kJ/mol